Addition, calculated reaction energy (gas phase, no zero-point energy; relative to separate molecules; closed-shell steps only; ±0.8 kcal/mol)

(reaction energy; kcal/mol)
BO.O=S(=O)(Cl)CBr → O=[SH](Cl)(CBr)OBO: 3
Cl.O=S(=O)(Cl)CB(O)O → O=S(=O)(Cl)C[B-](O)([OH2+])Cl: 4
C#CCS(=O)(=O)Cl.C=COC → COC(C)C=C=CS(=O)(=O)Cl: -26
NCS(=O)(=O)Cl.NO → NCS(=O)(O)(Cl)ON: 30
C=CCS(=O)(=O)Cl.OO → C=CCS(=O)(O)(Cl)OO: 27
CBC.O=S(=O)(Cl)Cc1ccc(F)cc1 → CB(C)C1C=C(CS(=O)(=O)Cl)CC=C1F: -3
C#CCS(=O)(=O)Cl.NO → C#CCS(=O)(O)(Cl)ON: 29
O=S(=O)(Cl)Cc1ccncc1.[SiH4] → O=[SH](Cl)(Cc1ccncc1)O[SiH3]: 15
C=CC(F)SC.CC1=C(S)C1F → CS[C@H](F)[C@@H](C)[C@]1(C)C(F)=C1S: -11
BO.CC#CCS(=O)(=O)Cl → BOS(=O)(O)(Cl)CC#CC: 36
CS.O=C(O)CS(=O)(=O)Cl → CSS(=O)(O)(Cl)CC(=O)O: 36
C=C/C=C\OC.NC(=O)CS(=O)(=O)Cl → CO/C=C\C(C)NC(=O)CS(=O)(=O)Cl: -18
C=P.COc1ccc(CS(=O)(=O)Cl)cc1 → COc1ccc(C=S(=O)(Cl)OCP)cc1: 31
C#CCCS(=O)(=O)Cl.C#N → C#CCCS(=O)(O)(Cl)C#N: 53
F.O=S(=O)(Cl)Cc1ccncc1 → O=S(=O)(Cl)CC1=CC=NCC1F: 18